Calculated reactions (electronic energies, gas phase; relative to separate molecules)

reaction, barrier (eV)
C#CC(=S)C=S.S=C1SC1Cl>>S=CC1=C=CS[C@]2(S1)S[C@@H]2Cl  0.62 ± 0.03
C#CC(=S)C=S.S=C1SC1Cl>>Cl[C@H]1S[C@@]12SSc1cscc12  1.10 ± 0.09
C#CC(=S)C=S.S=C1SC1Cl>>S=CC1=C([C@H]2SC(=S)[C@@H]2Cl)S1  1.38 ± 0.09